Isomers, calculated energies in eV (gas phase, no zero-point energy; best shapes found; ±0.03 eV)

NCCOC(=C=O)C(N)=O < N=C(O)C(=C=O)OCCN < N=C(O)C1=C(O)C(CN)O1
0.00, 0.67, 0.81

CO[C@@H](Cl)C[C@@H](C)CC=O < COC[C@@H](Cl)[C@@H](C)CC=O < COC[C@@H](Cl)[C@@H](C)/C=C/O
0.00, 0.21, 0.56

O=[N+]([O-])/C=C(\O)CC1CCC1 < O=C(/C=[N+](/[O-])O)CC1CCC1 < O=NO/C=C(\O)CC1CCC1 < [O-][N+](O)=C=C(O)CC1CCC1
0.00, 0.21, 0.45, 2.12

C[C@@H]1CCC(=O)[C@H]1CN < CC1CC/C(=C\CN)O1 < C=CCC/C(O)=C\CN
0.00, 0.81, 1.46

SC1=NCN=C2CSC=C12 < C=N[C@@]12CSC[C@]1(C#N)S2 < C=NC1(S)CSC=C1C#N < C=NC12CSC=C1C(=N)S2 < C=[NH+]C1([S-])CSC=C1C#N < S/C1=N\CN=C=C=CSC1
0.00, 0.64, 0.65, 1.35, 1.51, 2.48

CC(=O)Cc1ccncc1 < C=C(O)Cc1ccncc1 < C=C1CC2=CC=NCC2O1 < O[C@@]12CC3=C[C@@H](C1)N=C[C@H]32
0.00, 0.47, 1.57, 3.22

CN(C)C/C(O)=C/N < CN1CC(O)(CN)C1 < CN(C)[C@@H]1[C@@H](N)[C@@H]1O < CN(C)CC(O)[C]N
0.00, 0.29, 0.70, 1.69

ClC1NCNN1 < NCN/N=C\Cl < [NH3+]C[N-]/N=C\Cl
0.00, 0.06, 2.34

O=CC/C(O)=C/OC(F)(F)F < O=CC/C(=C/O)OC(F)(F)F < O=C1C[C@@H](O)[C@H]1OC(F)(F)F < O/C=C/C(O)=C/OC(F)(F)F
0.00, 0.08, 0.14, 0.22

NC(=O)/C=C(\O)CC(N)=O < NC(=O)CC(=O)/C=C(/N)O < N=C(O)CC(=O)CC(N)=O < N=C(O)/C=C(\O)CC(N)=O
0.00, 0.18, 0.71, 0.76